Calculated barriers for different R in [R]NC(=O)NC(F)(F)F ([1,3] hydrogen shift) (gas phase, electronic energies; closed-shell steps only; lowest routes found; machine-learned potential, ±0.03 eV)

R = carboxy: O=C(O)NC(=O)NC(F)(F)F → O=C(O)/N=C(/O)NC(F)(F)F

barrier, reaction energy (eV)
- carboxy  1.74  0.43
- formyl  1.94  0.66
- difluoromethyl  2.09  0.62
- H  2.20  0.65
- dihydroxyboryl  2.49  0.89